Addition, calculated barrier and reaction energy (electronic energies, gas phase; relative to separate molecules; closed-shell steps only; from a machine-learned potential, ±4 kJ/mol)

(barrier, reaction energy; kJ/mol)
C=NC(=O)O.COC(C)(S)S | COC(S)(S)CCN=C(O)O | 204 | -54
COC(F)=S.FP1CN1 | COC(F)(S)N1CP1F | 129 | -35
C=CC/C=C/O.N=CC(O)=S | C=CC[C@H](C=O)[C@@H](N)C(O)=S | 70 | -111
C=C1COC1Cl.FC1=C(S)CC1 | FC1=CC[C@]1(S)C[C@H]1CO[C@H]1Cl | 143 | -112
C=C(N)PC=O.NOC1=CCS1 | C=C(N)P[C@H](O)[C@]1(ON)C=CS1 | 173 | -64
C=C(S)OCN.PC1=CCC1 | C[C@](S)(OCN)[C@H]1CCC1=P | 131 | -115
CC#CC#CO.FC(=S)C1=CN1 | CC(=C=C=C=O)C1N/C1=C(\F)S | 22 | -274
CC1=CNC1=S.CCB(N)CO | CC1=C(S)NC1CCB(N)CO | 312 | -78
COC(=O)OS.FC1=CC=CC1 | COC(=O)OSC1(F)CC=CC1 | 129 | -108
NCO/C=C/S.O=NC(=O)Cl | NCOC(C=S)ONC(=O)Cl | 7 | -167
C=CCCP1NN1C.CNSS | CN(CCCCP1NN1C)SS | 244 | -82
C=C(C)OC#N.N=N[SiH2]C=O | CC(C)(OC#N)O/C=[SiH]\N=N | 183 | 6
C#CC(C)(F)Br.C[C@H](Br)[C@@H](O)S | C=C(O[C@@H](S)[C@H](C)Br)[C@](C)(F)Br | 195 | -145
CC(=O)C(S)Cl.O=c1[nH]sc(=O)o1 | C[C@](O)(Oc1nsc(=O)o1)[C@H](S)Cl | 55 | -18
CC(CN)N=O.ClC1=C(Br)OC1 | C/C(CN)=N/O[C@]1(Cl)CO[C@H]1Br | 146 | -187